Computed activation energies (gas phase, electronic energies; relative to separate molecules; from a machine-learned potential)

COC(=O)CP(C)(C)=O

| product | barrier (kJ/mol) | kind |
|---|---|---|
| CO/C(O)=C/P(C)(C)=O | 204 ± 3 | [1,3] hydrogen shift |
| COC(=O)C=P(C)(C)O | 205 ± 3 | [1,3] hydrogen shift |
| C=P(C)(O)CC(=O)OC | 245 ± 3 | [1,3] hydrogen shift |
| C=P(C)(C)OC(=O)OC | 248 ± 3 | [1,3] shift of a group |
| C=P1(C)CC(O)(OC)O1 | 301 ± 3 |  |
| COP1(C)(C)CC(=O)O1 | 306 ± 3 |  |

---

C[SiH2]C1=C(C)OC(C)(O)S1

| product | barrier (kJ/mol) | kind |
|---|---|---|
| C[SiH2]C(SC(C)=O)C(C)=O | 130 ± 3 |  |
| C[SiH2]/C(S)=C(\C)OC(C)=O | 141 ± 3 |  |
| C[SiH2]C(/[S+]=C(\C)O)=C(\C)[O-] | 149 ± 3 | ring opening |
| C[SiH2]C(=S)C(C)OC(C)=O | 173 ± 3 |  |
| C=C1OC(C)=C([SiH2]C)S1.O | 267 ± 3 | loss of water |

---

NC(=O)CCF.[CH2-][S+](C)C

| product | barrier (kJ/mol) | kind |
|---|---|---|
| C[S+](C)C.N=C([O-])CCF | 0 ± 3 | hydrogen transfer between molecules |

---

C/C=C(/C(C)=O)C1OS1

| product | barrier (kJ/mol) | kind |
|---|---|---|
| C/C=C(\C=[O+]/[S-])C(C)=O | 134 ± 9 | ring opening |
| C/C=C(C=O)/C(C)=[O+]\[S-] | 152 ± 3 |  |
| C/C=C(\C=S=O)C(C)=O | 176 ± 9 | ring opening |
| C/C=C(/C(C)=O)C(=O)S | 202 ± 9 |  |
| C=C(O)/C(=C/C)C1OS1 | 283 ± 3 | [1,3] hydrogen shift |